[1,4] hydrogen shift, calculated barrier and reaction energy (gas phase, no zero-point energy; closed-shell steps only)

(barrier, reaction energy; kJ/mol)
- C=C(CCC)C(N)=C=N → CCC/C(C)=C(/[NH-])C#[NH+]: 246 ± 3, 157 ± 9
- COCSC(=[NH2+])C(=O)[O-] → COCSC(=N)C(=O)O: 15 ± 3, -52 ± 3
- CNC#CO[C@H](C)C[C@@H](C)O → C=[NH+]/[C-]=C/O[C@H](C)C[C@@H](C)O: 204 ± 3, 80 ± 3
- CN1CN=NSC1 → CN1C=NN=[SH]C1: 198 ± 2, 133 ± 2
- O=C=C1CCS/C1=C/F → [O-]/C=C1/CC=[S+]/C1=C/F: 353 ± 9, 201 ± 9
- CO/C(C=S)=C/C#N → C=[O+]/C(=C\[S-])CC#N: 243 ± 2, 163 ± 9
- O=C1CCSC1[SiH3] → [OH+]=C1CCSC1[SiH2-]: 230 ± 2, 190 ± 2
- N[C@]1(S)NN=C[C@@]12CC[C@H]2Cl → N[C@]1([S-])[NH+]=NC[C@@]12CC[C@H]2Cl: 134 ± 3, 81 ± 3
- C=C/C(=C(\C)NC)C([SiH3])C=N → C/C=C(C(\[SiH3])=C/[NH-])/C(C)=[NH+]/C: 206 ± 3, 82 ± 3
- C=C1O[SiH2]CC1C → CC1=[O+][SiH-]CC1C: 279 ± 2, 162 ± 2